Easiest reactions found, calculated (gas phase, no zero-point energy; reactants and products apart; closed-shell steps only; machine-learned potential)

O=C1[C@](Cl)(C2C=C2)N[C@]1(F)Br

| product | reaction energy (kcal/mol) | barrier (kcal/mol) | kind |
|---|---|---|---|
| Cl.O=C1C(C2C=C2)=NC1(F)Br | 15.1 ± 0.8 | 36.0 ± 0.9 | loss of hydrogen chloride |
| Br.O=C1C(F)=NC1(Cl)C1C=C1 | 17.3 ± 0.8 | 36.7 ± 0.8 | loss of hydrogen bromide |
| FC1(Br)NC(Cl)=C1OC1C=C1 | 27.1 ± 0.8 | 49.8 ± 0.8 | [3,3] sigmatropic shift |
| F.O=C1C(Br)=NC1(Cl)C1C=C1 | 13.1 ± 0.8 | 59.1 ± 0.8 | loss of hydrogen fluoride |
| N=C(F)Br.O=C=C(Cl)C1C=C1 | 23.1 ± 0.8 | 61.2 ± 2.1 | retro-[2+2] cycloaddition |

OS[C@H]1OCN[C@H]1O

| product | reaction energy (kcal/mol) | barrier (kcal/mol) | kind |
|---|---|---|---|
| NCOC(C=O)SO | 10.2 ± 0.6 | 41.1 ± 0.6 |  |
| C=N[C@@H](O)[C@H](O)SO | 6.5 ± 0.6 | 54.5 ± 0.6 |  |
| O.OSC1C=NCO1 | 8.9 ± 0.6 | 55.1 ± 0.6 | loss of water |

C=C=C1BCS1.CC(O)(O)CCl

| product | reaction energy (kcal/mol) | barrier (kcal/mol) | kind |
|---|---|---|---|
| C=CC1(OC(C)(O)CCl)[BH-]2C[S+]21 | -27.7 ± 0.9 | 33.0 ± 0.8 |  |
| C/C(OC(C)(O)CCl)=C1\BCS1 | -29.3 ± 0.8 | 51.8 ± 0.8 | addition |
| CC(O)(CCl)OC/C=C1\BCS1 | -22.8 ± 0.8 | 59.1 ± 0.9 | addition |

C[C@]1(O)CCP[C@H]1C=O

| product | reaction energy (kcal/mol) | barrier (kcal/mol) | kind |
|---|---|---|---|
| CC(=O)CCP/C=C\O | 12.7 ± 0.6 | 38.8 ± 0.6 |  |
| C[C@]12CCP[C@H]1[C@@H](O)O2 | 9.3 ± 0.6 | 54.0 ± 0.6 |  |
| CC1(O)CCP/C1=C\O | 7.5 ± 0.6 | 70.1 ± 0.6 | [1,3] hydrogen shift |
| C=C1CCPC1C=O.O | 19.6 ± 0.6 | 74.5 ± 0.6 | loss of water |
| CCPC(C=O)C(C)=O | 8.7 ± 0.6 | 87.9 ± 0.6 |  |
| C.O=CC1PCCC1=O | 12.1 ± 0.6 | 91.1 ± 0.6 | loss of methane |

C=CN[C@H]1CSC(=O)[C@H]1F

| product | reaction energy (kcal/mol) | barrier (kcal/mol) | kind |
|---|---|---|---|
| C=CN1C(=O)[C@@H](F)[C@@H]1CS | 12.0 ± 0.7 | 55.6 ± 0.7 |  |
| CC=N.O=C1SC=CC1F | 18.4 ± 0.7 | 55.7 ± 0.7 |  |
| C=C/N=C/CS/C(O)=C/F | 30.2 ± 0.7 | 58.2 ± 0.7 |  |
| C=CNC(CS)C(F)=C=O | 41.0 ± 0.7 | 72.5 ± 0.7 |  |
| C=CN/C=C(\F)C(=O)SC | 8.7 ± 0.7 | 75.4 ± 0.7 |  |
| C=C[N-][C@H]1C[S+]=C(O)[C@H]1F | 63.9 ± 2.1 | 77.6 ± 2.1 | [1,5] hydrogen shift |
| C=CNC1CSC(O)=C1F | 20.6 ± 0.7 | 83.4 ± 0.7 | [1,3] hydrogen shift |

C/N=C/C(=O)NC#CC(C)C

| product | reaction energy (kcal/mol) | barrier (kcal/mol) | kind |
|---|---|---|---|
| C=NC=C=O.CC(C)C#CN | 43.8 ± 0.8 | 99.7 ± 0.8 |  |

CC1(C(=O)O)CSS1

| product | reaction energy (kcal/mol) | barrier (kcal/mol) | kind |
|---|---|---|---|
| CC1(C(=O)O)CS1=S | 10.3 ± 0.6 | 33.7 ± 2.1 | [1,2] shift of a group |
| CC1CSS1.O=C=O | -5.3 ± 0.6 | 76.0 ± 0.6 | loss of carbon dioxide |

BCNCC=C=C

| product | reaction energy (kcal/mol) | barrier (kcal/mol) | kind |
|---|---|---|---|
| C=CC1BCNC1 | -33.0 ± 0.5 | 3.1 ± 0.5 |  |
| BCN=C.C#CC | 22.2 ± 0.5 | 53.3 ± 0.5 |  |